Computed reactions and barriers (electronic energies, gas phase; relative to separate molecules; products apart, ions in contact; closed-shell steps only; from a machine-learned potential)

C[C:1]1=[CH:2]N(N)CC1[NH2:3]>>C[C@H:1]1[C@H]2CN(N)[C@@H:2]1[NH:3]2
broken N3-H4; formed C1-H4, C2-N3
barrier 2.99 ± 0.03 eV, ΔE +0.91 ± 0.03 eV

C[C:1]1=CN([NH2:2])CC1N>>C[C@@H:1]1C=[N+]([NH-:2])C[C@@H]1N
broken N2-H3; formed C1-H3
barrier 3.07 ± 0.02 eV, ΔE +0.51 ± 0.02 eV

CC1=[CH:1]N([NH2:2])CC1N>>CC1=[C-:1]N([NH3+:2])CC1N
broken C1-H3; formed N2-H3
barrier 3.13 ± 0.02 eV, ΔE +2.96 ± 0.03 eV

C[C:1]1=C[N:2](N)[CH2:3][CH:4]1N>>C[CH:1](/C=[N:2]/N)[C:4](N)=[CH2:3]
broken N2-C3, C4-H5; formed C1-H5
barrier 3.16 ± 0.03 eV, ΔE +0.02 ± 0.02 eV

CC1=C[N:1](N)[CH2:2][CH:3]1[NH2:4]>>CC(/C=[N:1]/N)=[CH:3]/[CH2:2][NH2:4]
broken N1-C2, C3-N4; formed C2-N4
barrier 3.39 ± 0.02 eV, ΔE +0.15 ± 0.02 eV

B1C=CC(=[CH2:1])O1.BrC1(Br)[CH:3]([CH3:2])[S:4]1>>B1C=CC([CH3:1])=[O+]1.BrC(Br)([CH:3]=[CH2:2])[S-:4]
broken C2-H5, C3-S4; formed C1-H5
barrier 2.26 ± 0.09 eV, ΔE +1.54 ± 0.10 eV

CCP(C)C(C#C[CH2:2]O)=[O:1]>>CCP(C)C(=C=C=[CH:2]O)[OH:1]
broken C2-H3; formed O1-H3
barrier 2.53 ± 0.03 eV, ΔE +0.50 ± 0.03 eV

CCP(C)C(=O)[C:1]#[C:2]C[OH:3]>>CCP(C)C(=O)/[CH:1]=[C:2]1\C[O:3]1
broken O3-H4; formed C1-H4, C2-O3
barrier 3.51 ± 0.03 eV, ΔE -0.03 ± 0.03 eV

CCP(C)C(=O)C#[C:1][CH2:2][OH:3]>>CCP(C)C(=O)C#[CH:1].[CH2:2]=[O:3]
broken C1-C2, O3-H4; formed C1-H4
barrier 3.71 ± 0.03 eV, ΔE +0.92 ± 0.03 eV

CC[P:1](C)[C:2](=O)C#[C:3]C[OH:4]>>CC[PH:1]C.O=[C:2]=C=[C:3]1C[O:4]1
broken P1-C2, O4-H5; formed P1-H5, C3-O4
barrier 3.89 ± 0.03 eV, ΔE +1.72 ± 0.03 eV

C=[C:1]=C[C:2]1(C)CC[CH2:3][N:4]1C>>C=[CH:1]/C=[C:2](/C)CC/[CH:3]=[N:4]/C
broken C2-N4, C3-H5; formed C1-H5
barrier 1.55 ± 0.03 eV, ΔE -0.39 ± 0.03 eV

CN1CC[CH2:4][C:3]1(C)[CH:2]=C=[CH2:1]>>C([CH3:1])#[CH:2].CN1CC[CH:4]=[C:3]1C
broken C2-C3, C4-H5; formed C1-H5
barrier 2.62 ± 0.03 eV, ΔE +0.81 ± 0.03 eV

CN1CC[CH2:4]C1(C)[CH:3]=[C:2]=[CH2:1]>>CN1CC[C@H:4]([CH3:1])[C@]1(C)[C:3]#[CH:2]
broken C1-C2, C3-H5, C4-H6; formed C1-C4, C1-H6, C2-H5
barrier 4.51 ± 0.03 eV, ΔE -0.03 ± 0.03 eV

CN1CC(N)[CH2:1][C:2]1(C)[CH3:3]>>CN1CC(N)[CH:1]=[C:2]1C.[CH4:3]
broken C1-H4, C2-C3; formed C3-H4
barrier 3.79 ± 0.03 eV, ΔE +0.63 ± 0.03 eV

CN1C(C)(C)CC([NH2:2])[CH2:1]1>>CN1C(C)(C)CC([NH3+:2])[CH-:1]1
broken C1-H3; formed N2-H3
barrier 3.88 ± 0.03 eV, ΔE +3.67 ± 0.03 eV

CN1C(C)(C)C[CH:2]([NH2:3])[CH2:1]1>>CN(C(C)(C)C[CH:2]=[NH:3])[CH3:1]
broken C1-C2, N3-H4; formed C1-H4
barrier 4.28 ± 0.03 eV, ΔE +0.68 ± 0.03 eV

CN1C[CH:1]([NH2:2])[CH2:3]C1(C)C>>CN(C[CH:1]=[NH:2])C(C)(C)[CH3:3]
broken C1-C3, N2-H4; formed C3-H4
barrier 4.39 ± 0.03 eV, ΔE +0.62 ± 0.03 eV

CC1=C(C)S1.F/C([OH:1])=[CH:2]\S>>CC1=C(C)S1.FC(=[O:1])[CH2:2]S
broken O1-H3; formed C2-H3
barrier 0.60 ± 0.03 eV, ΔE -0.96 ± 0.03 eV

CC1=[C:3](C)[S:4]1.O/[C:1](F)=[CH:2]/S>>C[C-]1[C:3]2(C)[C:1](O)(F)[CH:2](S)[S+:4]12
formed C1-C3, C2-S4
barrier 0.67 ± 0.03 eV, ΔE -0.16 ± 0.03 eV

CC1=[C:2](C)[S:3]1.F/C(=C\S)[OH:1]>>C/C(=[C:2](\C)[O:1]/C(F)=C/S)[SH:3]
broken O1-H4, C2-S3; formed O1-C2, H4-S3
barrier 0.90 ± 0.03 eV, ΔE -1.64 ± 0.03 eV

CC1=[C:3](C)[S:4]1.F/C([OH:1])=[CH:2]\S>>CC([C@@H:3](C)[C@@H:2](S)C(F)=[O:1])=[S:4]
broken O1-H5, C3-S4; formed C2-C3, H5-C3
barrier 0.99 ± 0.03 eV, ΔE -3.05 ± 0.03 eV

CCC(C)(C)[CH2:3][CH2:2][BH2:1]>>CCC(C)(C)[CH2:3][BH:1][CH3:2]
broken B1-H4, C2-C3; formed B1-C3, C2-H4
barrier 2.18 ± 0.02 eV, ΔE -0.55 ± 0.02 eV

B[CH2:1][CH2:2][C:3](C)(C)CC>>B[CH:1]=[CH2:2].CC[CH:3](C)C
broken C1-H4, C2-C3; formed C3-H4
barrier 3.72 ± 0.02 eV, ΔE +0.88 ± 0.02 eV

O=[C:1]=C1[S:2][CH:3]1[SiH3]>>O=[C:1]1/C(=[CH:3]\[SiH3])[S:2]1
broken S2-C3; formed C1-S2
barrier 1.09 ± 0.09 eV, ΔE -0.48 ± 0.02 eV

O=C=[C:1]1[S:2][CH:3]1[SiH3:4]>>O=C=[C:1]=[CH:3][S:2][SiH3:4]
broken C1-S2, C3-Si4; formed S2-Si4
barrier 1.79 ± 0.09 eV, ΔE -0.73 ± 0.02 eV

C[CH2:4][NH:3][S:2]C(O)=[CH2:1]>>C[CH:4]=[NH:3].OC([CH3:1])=[S:2]
broken S2-N3, C4-H5; formed C1-H5
barrier 1.81 ± 0.02 eV, ΔE -0.26 ± 0.02 eV

CCNSC(=[CH2:1])[OH:2]>>CCNSC([CH3:1])=[O:2]
broken O2-H3; formed C1-H3
barrier 2.28 ± 0.02 eV, ΔE -0.77 ± 0.02 eV

C[NH:1]/C=C(O)\C(O)=[N:2]\N>>C/[N:1]=C/C(O)=C(/O)[NH:2]N
broken N1-H3; formed N2-H3
barrier 0.69 ± 0.03 eV, ΔE +0.36 ± 0.03 eV

CO[N:1]1[CH2:2][C:3](=N)[N:4]1C>>CO[N:1]=[CH2:2].C[N:4]=[C:3]=N
broken N1-N4, C2-C3
barrier 1.49 ± 0.09 eV, ΔE -0.27 ± 0.02 eV

CN1C(=N)[CH2:3][N:2]1[O:1]C>>CN1C(=N)[CH:3]=[N:2]1.C[OH:1]
broken O1-N2, C3-H4; formed O1-H4
barrier 1.90 ± 0.02 eV, ΔE -0.27 ± 0.02 eV

C[O:1][N:2]1CC(=N)[N:3]1[CH3:4]>>C[O:1][CH3:4].N=C1C[N:2]=[N:3]1
broken O1-N2, N3-C4; formed O1-C4
barrier 3.55 ± 0.03 eV, ΔE +0.03 ± 0.02 eV

CPCC(/N=[CH:1]\[F:2])C(C)(C)S>>CPCC([N+]#[C-:1])C(C)(C)S.[FH:2]
broken C1-F2, C1-H3; formed F2-H3
barrier 1.91 ± 0.03 eV, ΔE +0.76 ± 0.03 eV